Isomers by computed energy, kcal/mol (gas phase, no zero-point energy; best shapes found; ±0.6 kcal/mol)

| isomer | energy |
|---|---|
| ClC12C=C1CC=CO2 | 0 |
| O=C[C@H]1C[C@]12C=C2Cl | 17 |
| O=CCCC1=C=C1Cl | 20 |
| O=C[C@H]1CC2=C(Cl)[C@H]21 | 37 |

---

| isomer | energy |
|---|---|
| CCC(=N)CC(=N)F | 0 |
| C=C(CC)NC(=N)F | 0 |
| CCC(=N)/C=C(/N)F | 6 |
| CCC1=CC(N)(F)N1 | 22 |

---

| isomer | energy |
|---|---|
| CN(N)C(C=O)CN | 0 |
| CN(N)/C(=C/O)CN | 6 |
| CN(N)/C(=C/N)CO | 7 |
| CN(N)C1(CN)CO1 | 17 |
| C[NH+](N)C1(CN)[CH-]O1 | 71 |
| CN(N)C1(CN)[CH-][OH+]1 | 78 |

---

| isomer | energy |
|---|---|
| C=C1[C@H](N=N)[C@H](C)[C@H]1NC | 0 |
| C=C=C(NC)C(C)/C=N\N | 0 |
| C=C[C@@]1(NC)[C@@H](C)[C@H]1N=N | 4 |
| C/C=C\N(N)CC#CNC | 21 |